Calculated relative energies of isomers, kcal/mol (gas phase, no zero-point energy; best shapes found; machine-learned potential, ±0.6 kcal/mol)

| isomer | energy |
|---|---|
| C=C=CCCC=S | 0.0 |
| C#CCCCC=S | 0.6 |
| C#CC(C=S)CC | 0.7 |
| C#C[C@@H]1CC[C@H]1S | 3.4 |

| isomer | energy |
|---|---|
| CB1C(C)=C1C(C)O | 0.0 |
| C=B/C(=C/C)C(C)O | 20.1 |
| CBCC#CC(C)O | 21.4 |
| C=B/C(C)=C/C(C)O | 23.1 |
| CB1[C@@H](C)[C@]12O[C@@H]2C | 38.6 |